Addition, calculated (gas phase, no zero-point energy; relative to separate molecules; closed-shell steps only)

(barrier, reaction energy; kcal/mol)
CC(=O)C/C=C\O.O>>CC(O)(O)C/C=C\O  36.9 ± 0.3  -10.2 ± 0.3
C1=CCC=C1.O/C=C/c1ccc(F)cc1>>O/C=C/C1=CC=C(F)C(C2C=CC=C2)C1  42.2 ± 1.1  6.3 ± 1.1
CC(=O)/C=C/O.O=CO>>C=C(/C=C/O)OC(O)O  41.2 ± 0.4  12.9 ± 0.4
CS(=O)(=O)/C=C/O.O>>CS(=O)(O)=CC(O)O  32.3 ± 0.6  26.1 ± 0.6
CBC.NC(=O)/C=C/O>>C[BH-](C)[NH2+]C(=O)CC=O  57.0 ± 0.6  -15.4 ± 0.6
CO/C=C/O.c1cc[nH]c1>>COC[C@@H](O)[C@H]1C=CN=C1  48.0 ± 0.7  -9.3 ± 0.7